Computed reactions and their energies (electronic energies, gas phase; machine-learned potential, ±0.8 kcal/mol)

**CC(=O)/C(N)=C/C#CC1C=C1**

| product | reaction energy (kcal/mol) |
|---|---|
| CC(=O)C(=N)C=C=CC1C=C1 | 5.9 |
| CC(=O)C1(N)C=C=C=CC=C1 | -5.3 |